Isomers, calculated energies in eV (gas phase, no zero-point energy; best shapes found)

O=C/C=C1\CCNCS1  0.00
C=NCC/C(S)=C\C=O  0.67 ± 0.03
C=NCS/C(C)=C/C=O  0.74 ± 0.03

C=C1SCCC1C  0.00
C=C1S[C@H](C)[C@@H]1C  0.64 ± 0.02
C=CC(C)C(C)=S  0.73 ± 0.02
C=CC(C)C(=C)S  0.94 ± 0.02
C#C[C@@H](C)[C@@H](C)S  1.42 ± 0.02

COC1=CCC[SiH2]O1  0.00
COC(=O)/C=C\C[SiH3]  0.85 ± 0.02
C=C/C=C(/OC)O[SiH3]  0.95 ± 0.02

C=C/C=C\CC[SiH3]  0.00
C=CC/C=C/C[SiH3]  0.08 ± 0.02
C1CC(C2CC2)[SiH2]1  0.19 ± 0.02
[SiH3]C/C=C/C1CC1  0.28 ± 0.02
CCC=C=CC[SiH3]  0.48 ± 0.02
C1CC1CC1C[SiH2]1  0.79 ± 0.02

N#CC(O)C/C(=N/N)ON  0.00
N#C[C@]1(O)C[C@@]1(NN)ON  0.91 ± 0.09
NNC1(ON)CC(O)=C=N1  2.89 ± 0.09

C=C(N)C1=CCCN1  0.00
C=C(N)/C=C1\CCN1  0.86 ± 0.02
CC(=N)C#CCCN  1.04 ± 0.02
C=C(N)C#CCCN  1.21 ± 0.02
C=C([NH3+])[C-]=C=CCN  3.56 ± 0.03
NC1=C=[C-]CC[NH2+]C1  4.14 ± 0.02

CC(F)CCCCN(N)S  0.00
CC(CF)CCCN(N)S  0.08 ± 0.03
CC(CF)CCCN([NH3+])[S-]  1.11 ± 0.03

C=C/C=[N+](/[O-])O[SiH3]  0.00
O=[N+]([O-])/C=C/C[SiH3]  0.49 ± 0.02
O=NO/C=C/C[SiH3]  0.59 ± 0.02
[O-]/[N+](O)=C/C1C[SiH2]1  1.45 ± 0.02
[O-][N+](O)=C=CC[SiH3]  2.21 ± 0.02

C/C(CC=N)=N/O  0.00
CC1=NOC1CN  0.69 ± 0.02
C/C(=N/O)C1CN1  0.72 ± 0.02
C/C(=C/CN)N=O  0.88 ± 0.02
C[C@H](N=O)[C@H]1CN1  1.52 ± 0.02

N=CC1CC(Br)=C1P(O)Cl  0.00
N[C@H]1OP(Cl)C2=C(Br)C[C@H]21  0.30 ± 0.03
N=COP(Cl)C1=CCC1Br  0.54 ± 0.03
N=C[C@@H]1C[C@@H](Br)/C1=[P+](/[O-])Cl  0.86 ± 0.03
N[C@@H](O)[C@@H]1C=C(Br)/C1=P/Cl  1.26 ± 0.03